Computed reactant, transition state and product (gas phase, electronic energies; ±0.6 kcal/mol)

C/N=C1\CSC1(C)CF → C/N=C1\CSCC1(C)F

Reactant (Å):
C -2.74 0.20 -0.14
N -1.41 -0.25 -0.51
C -0.44 0.17 0.17
C -0.33 1.02 1.43
S 1.37 0.36 1.70
C 1.01 -0.23 -0.02
C 1.27 -1.69 -0.30
C 1.76 0.69 -0.97
F 1.43 0.40 -2.28
H -3.23 0.59 -1.03
H -3.32 -0.66 0.20
H -2.76 0.97 0.63
H -1.03 0.76 2.22
H -0.34 2.09 1.27
H 0.92 -1.92 -1.31
H 0.75 -2.31 0.41
H 2.34 -1.90 -0.25
H 2.83 0.56 -0.85
H 1.50 1.74 -0.78

Transition state (Å), 54.9 kcal/mol above it:
C -2.78 0.06 0.03
N -1.47 -0.41 -0.38
C -0.45 0.16 0.09
C -0.26 1.13 1.23
S 1.41 0.54 1.71
C 0.92 -0.28 -0.29
C 1.25 -1.70 -0.58
C 1.87 0.77 -0.37
F 1.32 0.44 -2.20
H -3.30 0.43 -0.86
H -3.36 -0.79 0.40
H -2.77 0.85 0.78
H -0.96 0.98 2.04
H -0.24 2.18 0.95
H 0.76 -1.94 -1.52
H 0.85 -2.34 0.20
H 2.32 -1.84 -0.69
H 2.92 0.53 -0.48
H 1.56 1.80 -0.47

Product (Å), at -14.2 kcal/mol:
C -2.76 0.12 -0.10
N -1.46 -0.21 -0.64
C -0.41 0.22 -0.07
C -0.29 1.04 1.20
S 1.41 0.81 1.76
C 0.95 -0.12 -0.69
C 1.21 -1.61 -0.65
C 1.99 0.70 0.05
F 0.95 0.28 -2.02
H -3.37 0.52 -0.91
H -3.24 -0.80 0.24
H -2.75 0.84 0.71
H -0.97 0.69 1.97
H -0.50 2.09 1.01
H 0.39 -2.13 -1.14
H 1.27 -1.95 0.39
H 2.15 -1.83 -1.16
H 2.98 0.24 0.04
H 2.05 1.69 -0.39

Bond lengths, start to saddle to product (Å; atoms in order): S5–C6 1.85, 2.22, 2.66; C8–F9 1.38, 1.94, 2.36; S5–C8 2.72, 2.14, 1.81; C6–F9 2.38, 2.08, 1.39